Calculated relative energies of isomers, kcal/mol (gas phase, no zero-point energy; best shapes found; ±0.6 kcal/mol)

isomer,energy
C[C@H]1COC(=O)[C@@H]1OCCl,0
O=C1CC(COCCl)CO1,0
O=C1C[C@@H](CO)[C@H]1OCCl,32
O[C@@]12C[C@@H](CO1)[C@H]2OCCl,35

isomer,energy
CNCP(=N)(N)C(C)F,0
CNCP(NN)C(C)F,34
C=P(NC)(NN)C(C)F,39

isomer,energy
CC(N)(S)C(=O)Cl,0
CC(=O)C(N)(S)Cl,6
C[C@@]1(N)S[C@@]1(O)Cl,14
CC([NH3+])([S-])C(=O)Cl,19

isomer,energy
CS/C=C(Cl)\P=C\N,0
CS/C=C(/Cl)PC=N,6
CSC=C=[PH](Cl)C=N,26

isomer,energy
N=C1[C@@H](Br)CN[C@@H](O)N1N,0
N/N=C(\N)C(Br)C/N=C/O,0
N/C(=C\Br)N1NCNC1O,15
NN1/C(=C/Br)NCNC1O,16
C=NC(O)N(N)/C(N)=C/Br,28

isomer,energy
CN(O)C1CCPOC1,0
CN(O)C(C=O)CCP,21
CN(O)C(CO)CC=P,32